[1,3] shift of a group, calculated (gas phase, electronic energies; closed-shell steps only)

(barrier, reaction energy; kcal/mol)
C=C(O)C(Br)(CC)N=O | CC/C(Br)=C(/O)CN=O | 21.6 ± 0.7 | -1.8 ± 0.6
C=C(CO)C(N)(O)N=O | N/C(O)=C(/CO)CN=O | 23.6 ± 0.7 | -6.5 ± 0.6
[OH+]=CC1CC1 | C1=C[OH+]CC1 | 33.6 ± 0.2 | 6.3 ± 0.2
O=C([O-])CC(=O)c1ccccc1 | C=C([O-])OC(=O)c1ccccc1 | 35.5 ± 0.5 | 20.9 ± 0.5
O=C([O-])CC(=O)c1cccs1 | C=C([O-])OC(=O)c1cccs1 | 37.2 ± 0.8 | 21.9 ± 0.8
Nc1ccc(C(=O)CC(=O)[O-])cc1 | C=C([O-])OC(=O)c1ccc(N)cc1 | 37.4 ± 0.9 | 22.0 ± 0.9
C#C[C@@](C)(F)[C@H](S)CC | CCC(S)C(C)=C=CF | 61.1 ± 0.6 | 1.3 ± 0.6
C=CN1[C@@H](F)C[C@]1(C)C=N | C[C@]1(C=N)C[C@H](F)CC=N1 | 71.9 ± 2.1 | -24.5 ± 0.7
CCC1=COC=NC1 | CCC1(C=O)C=NC1 | 78.4 ± 0.6 | 19.5 ± 0.6
ClC1=NOCCO1 | O=C(Cl)N1CCO1 | 81.6 ± 2.1 | 3.5 ± 0.5